[1,5] hydrogen shift, calculated reaction energy and barrier (electronic energies, gas phase; closed-shell steps only)

(reaction energy, barrier; eV)
- CC/N=C(/C)N=O → C/C=N\C(C)=N/O: -0.90 ± 0.09, 0.96 ± 0.09
- C=CC/C(=N/O)c1ccco1 → C=CC/C(N=O)=C1/CC=CO1: 1.14 ± 0.03, 1.91 ± 0.03
- C=C1SCNN/C1=N/C → C=NC1=C(C)SCNN1: -0.01 ± 0.03, 1.92 ± 0.03
- C=CCc1[nH]nnc1C → C=CCC1N=NN=C1C: 1.01 ± 0.03, 2.44 ± 0.03
- CC#CC1=NNCC1 → C=C=C=C1CCNN1: 0.98 ± 0.02, 2.89 ± 0.03
- CCC#C/C(Cl)=C\F → CC=C=C=C(Cl)CF: 0.30 ± 0.02, 3.13 ± 0.03
- CS(=O)C1=NNCC1 → C[S+](O)C1=NN[CH-]C1: 1.98 ± 0.03, 3.14 ± 0.03
- C=CC1=NCNOC1 → C/C=C1/CONC=N1: -0.30 ± 0.02, 3.33 ± 0.03
- O=C=C(Cl)C1=NCCN1 → O=C/C(Cl)=C1\N=CCN1: -0.45 ± 0.03, 3.57 ± 0.03
- C#CC1=NNCC1 → C=C=C1CCN=N1: 0.08 ± 0.02, 4.11 ± 0.02